Lowest calculated barriers found (gas phase, electronic energies; products apart; ±0.6 kcal/mol)

COCCS(N)(=O)=O
1. COCCS(=N)(=O)O; ΔE = 24 kcal/mol   barrier 48 kcal/mol
2. COCC=S(=O)=O.N; ΔE = 41 kcal/mol   barrier 64 kcal/mol
3. COCC=S(N)(=O)O; ΔE = 43 kcal/mol   barrier 66 kcal/mol
4. NS1(=O)(O)CCOC1; ΔE = 46 kcal/mol   barrier 83 kcal/mol